Reactions found by calculation (electronic energies, gas phase; products apart; closed-shell steps only; ±0.7 kcal/mol)

reactant: CC1=C(Cl)C[N:1](C)C(=O)[CH2:2]1
product: CC1=C(Cl)C[NH+:1](C)C([O-])=[CH:2]1
bonds: broken C2–H3; formed N1–H3
reaction energy: 33.2 kcal/mol
barrier: 73.7 kcal/mol

reactant: C[C:1]1=C(Cl)[CH2:2][N:3]([CH3:4])C(=O)C1
product: C[CH:1](CC(=O)[N:3]=[CH2:4])C(Cl)=[CH2:2]
bonds: broken C2–N3, C4–H5; formed C1–H5
reaction energy: 27.2 kcal/mol
barrier: 78.3 kcal/mol

reactant: C[C:1]1=C(Cl)[CH2:2][N:3](C)C(=[O:4])C1
product: C[C:1]1(C(Cl)=[CH2:2])C/C(=[N:3]/C)[O:4]1
bonds: broken C2–N3; formed C1–O4
reaction energy: 36.0 kcal/mol
barrier: 78.8 kcal/mol

reactant: CC1=C(Cl)[CH2:1][N:2](C)[C:3](=O)C1
product: C/C(C[CH:3]=O)=C(Cl)/[CH:1]=[N:2]/C
bonds: broken C1–H4, N2–C3; formed C3–H4
reaction energy: 33.3 kcal/mol
barrier: 89.0 kcal/mol

reactant: CC1=[C:1]([Cl:2])[CH2:3]N(C)C(=O)C1
product: CC1=[C:1]=[CH:3]N(C)C(=O)C1.[ClH:2]
bonds: broken C1–Cl2, C3–H4; formed Cl2–H4
reaction energy: 57.1 kcal/mol
barrier: 90.6 kcal/mol

reactant: C[N:3]1C(=O)CC([CH3:1])=C(Cl)[CH2:2]1
product: C[NH:3]C(=O)CC(C(Cl)=[CH2:2])=[CH2:1]
bonds: broken C1–H4, C2–N3; formed N3–H4
reaction energy: 15.5 kcal/mol
barrier: 94.6 kcal/mol